Isomers by computed energy, eV (gas phase, electronic energies; best shapes found; machine-learned potential, ±0.03 eV)

CC1=NC([SiH3])NC(=O)O1 < C/C(O)=N/C([SiH3])N=C=O < CC1=NC([SiH3])N=C(O)O1
0.00, 0.50, 0.51